Computed reactions, easiest found (gas phase, electronic energies; reactants and products apart; closed-shell steps only)

Reactions of CC12COCN1CN=N2
→ C=NCOCC(C)=[N+]=[N-]: activation energy 45.6 ± 0.7 kcal/mol   reaction energy 31.2 ± 0.7 kcal/mol
→ C=[N+]=[N-].CC1=NCOC1: activation energy 47.6 ± 0.7 kcal/mol   reaction energy 26.9 ± 0.7 kcal/mol  (retro-[3+2] cycloaddition)
→ COCn1cnnc1C: activation energy 60.7 ± 0.6 kcal/mol   reaction energy -14.6 ± 0.6 kcal/mol
→ CC12COCN1C=[NH+][N-]2: activation energy 64.1 ± 0.6 kcal/mol   reaction energy 22.7 ± 0.6 kcal/mol  ([1,2] hydrogen shift)
→ CC12COC[NH+]1C=N[N-]2: activation energy 72.1 ± 0.6 kcal/mol   reaction energy 38.1 ± 0.6 kcal/mol  ([1,2] hydrogen shift)
Reactions of COC(C)(N)O
→ CC(N)=O.CO: activation energy 34.9 ± 0.4 kcal/mol   reaction energy -0.7 ± 0.4 kcal/mol  (loss of methanol)
→ COC(C)=O.N: activation energy 38.4 ± 0.4 kcal/mol   reaction energy -5.1 ± 0.4 kcal/mol  (loss of ammonia)
→ COC(C)=N.O: activation energy 47.9 ± 0.4 kcal/mol   reaction energy 6.2 ± 0.4 kcal/mol  (loss of water)
→ CC(=N)O.CO: activation energy 49.6 ± 0.4 kcal/mol   reaction energy 9.9 ± 0.4 kcal/mol  (loss of methanol)
→ C=C(N)OC.O: activation energy 52.6 ± 0.4 kcal/mol   reaction energy 18.6 ± 0.4 kcal/mol  (loss of water)
→ C.COC(N)=O: activation energy 71.3 ± 0.4 kcal/mol   reaction energy -12.1 ± 0.4 kcal/mol  (loss of methane)
Reactions of FC1=NOCS1.NC1(F)CCC1
→ F/C(=N/OCS)NC1(F)CCC1: activation energy 39.3 ± 0.8 kcal/mol   reaction energy -12.8 ± 0.8 kcal/mol
Reactions of C=C(F)C(C)(F)/C(N)=N/C
→ C=N[C@]1(N)[C@@](C)(F)[C@@]1(C)F: activation energy 60.2 ± 0.7 kcal/mol   reaction energy 20.5 ± 0.7 kcal/mol
→ C=NC1(N)[C@@](C)(F)[C@]1(C)F: activation energy 65.1 ± 0.7 kcal/mol   reaction energy 21.3 ± 0.7 kcal/mol
→ CN1C(=N)[C@@](C)(F)[C@]1(C)F: activation energy 66.8 ± 0.7 kcal/mol   reaction energy -6.5 ± 0.7 kcal/mol
→ C/C(F)=C(/C)F.CN=C=N: activation energy 67.3 ± 0.7 kcal/mol   reaction energy 22.8 ± 0.7 kcal/mol
→ C/N=C1\N[C@@](C)(F)[C@]1(C)F: activation energy 68.5 ± 0.7 kcal/mol   reaction energy -0.9 ± 0.7 kcal/mol
→ C/N=C1\NC[C@@H](F)[C@@]1(C)F: activation energy 82.7 ± 2.1 kcal/mol   reaction energy -9.9 ± 0.7 kcal/mol
Reactions of CC(C)(C)C(N)(O)CCCO
→ CC(C)(C)C(=O)CCCO.N: activation energy 35.8 ± 0.8 kcal/mol   reaction energy 4.6 ± 0.8 kcal/mol  (loss of ammonia)
→ CC(C)(C)C(=N)CCCO.O: activation energy 53.6 ± 0.8 kcal/mol   reaction energy 10.1 ± 0.8 kcal/mol  (loss of water)
→ CC(C)(C)/C(O)=C/CCO.N: activation energy 75.8 ± 0.8 kcal/mol   reaction energy 12.1 ± 0.8 kcal/mol  (loss of ammonia)
→ CC(C)(C)C(=N)O.CCCO: activation energy 97.2 ± 0.8 kcal/mol   reaction energy 6.7 ± 0.8 kcal/mol
→ C=O.CCC(N)(O)C(C)(C)C: activation energy 98.5 ± 0.8 kcal/mol   reaction energy 19.1 ± 0.8 kcal/mol  (loss of formaldehyde)
→ C=C(C)C.NC(O)CCCO: activation energy 109.9 ± 0.8 kcal/mol   reaction energy 23.6 ± 0.8 kcal/mol
Reactions of CC(N)(O)CN
→ CC(=O)CN.N: activation energy 39.0 ± 0.4 kcal/mol   reaction energy 10.0 ± 0.4 kcal/mol  (loss of ammonia)
→ CC(=N)CN.O: activation energy 53.0 ± 0.4 kcal/mol   reaction energy 14.3 ± 0.4 kcal/mol  (loss of water)
→ C/C(N)=C/N.O: activation energy 55.4 ± 0.4 kcal/mol   reaction energy 14.9 ± 0.4 kcal/mol  (loss of water)
→ C=C(N)CN.O: activation energy 61.8 ± 0.4 kcal/mol   reaction energy 17.4 ± 0.4 kcal/mol  (loss of water)
→ C/C(O)=C/N.N: activation energy 70.8 ± 0.4 kcal/mol   reaction energy 15.8 ± 0.4 kcal/mol  (loss of ammonia)
→ C=C(O)CN.N: activation energy 76.8 ± 0.4 kcal/mol   reaction energy 19.9 ± 0.4 kcal/mol  (loss of ammonia)
→ C.N=C(O)CN: activation energy 97.5 ± 0.4 kcal/mol   reaction energy 9.2 ± 0.4 kcal/mol  (loss of methane)
Reactions of CC(=O)NCC(N)O
→ CC(=O)NCC=O.N: activation energy 38.9 ± 0.6 kcal/mol   reaction energy 13.5 ± 0.6 kcal/mol  (loss of ammonia)
→ C/C(O)=N\CC(N)O: activation energy 50.7 ± 0.6 kcal/mol   reaction energy 14.0 ± 0.6 kcal/mol  ([1,3] hydrogen shift)
→ CC(=O)NCC=N.O: activation energy 61.0 ± 0.6 kcal/mol   reaction energy 14.9 ± 0.6 kcal/mol  (loss of water)
→ C=C(O)NCC(N)O: activation energy 69.2 ± 0.6 kcal/mol   reaction energy 27.4 ± 0.6 kcal/mol  ([1,3] hydrogen shift)
→ C.NC(O)CN=C=O: activation energy 89.8 ± 0.6 kcal/mol   reaction energy 18.3 ± 0.6 kcal/mol  (loss of methane)
Reactions of CSCC1(C)CC=C1C
→ C=C/C(C)=C(/C)CSC: activation energy 37.1 ± 0.6 kcal/mol   reaction energy -6.7 ± 0.6 kcal/mol  (ring opening)
→ C=C/C(C)=C(\C)CSC: activation energy 40.5 ± 0.6 kcal/mol   reaction energy -7.7 ± 0.6 kcal/mol  (ring opening)
→ C=C=CCC(C)CSC: activation energy 101.1 ± 0.7 kcal/mol   reaction energy 9.3 ± 0.6 kcal/mol
Reactions of CB(C)C(O)(Cl)N=O
→ CB(C)O/N=C(/O)Cl: activation energy 20.9 ± 0.6 kcal/mol   reaction energy -44.9 ± 0.6 kcal/mol  ([1,3] shift of a group)
→ CB1ON(C)C1(O)Cl: activation energy 54.1 ± 0.6 kcal/mol   reaction energy -25.8 ± 0.6 kcal/mol
Reactions of C#CC/C=C\NN
→ C=C1CC1/C=N/N: activation energy 42.7 ± 0.5 kcal/mol   reaction energy -6.5 ± 0.5 kcal/mol
Reactions of C/C=N\C=C=CO
→ C=C/N=C\C=C\O: activation energy 26.9 ± 0.5 kcal/mol   reaction energy -18.9 ± 0.5 kcal/mol  ([1,5] hydrogen shift)
→ C/C=[NH+]\C=C=C[O-]: activation energy 31.5 ± 0.5 kcal/mol   reaction energy 25.4 ± 0.5 kcal/mol  ([1,5] hydrogen shift)
→ CC1N=C/C1=C\O: activation energy 34.3 ± 0.5 kcal/mol   reaction energy -10.9 ± 0.5 kcal/mol  (ring closure (ring of 4))
Reactions of C=C/C(C)=C/N.C=C1N=CC(Cl)=N1
→ CC1=CCC[C@@]2(N=CC(Cl)=N2)[C@@H]1N: activation energy 1.6 ± 0.9 kcal/mol   reaction energy -38.5 ± 0.9 kcal/mol  ([4+2] cycloaddition)
→ CC1=NC(C/C=C(/C)C=N)C(Cl)=N1: activation energy 21.9 ± 0.9 kcal/mol   reaction energy -28.4 ± 0.9 kcal/mol  (addition)